Isomers by computed energy, kJ/mol (gas phase, no zero-point energy; best shapes found; from a machine-learned potential)

| isomer | energy |
|---|---|
| CC(=O)CC1CC=C(C(N)=O)SC1 | 0 |
| C=C[C@H](S[C@@H]1CC=C(C)O1)C(N)=O | 98 ± 4 |
| C=CC(S/C=C/CC(C)=O)C(N)=O | 110 ± 4 |

| isomer | energy |
|---|---|
| CC1SSC(N)=C1Cl | 0 |
| C/C(S)=C(\Cl)C(N)=S | 9 ± 2 |
| CC(=S)C(Cl)C(N)=S | 16 ± 2 |
| C/C=C(/Cl)C(N)=S=S | 42 ± 2 |
| CS/C=C(/Cl)C(N)=S | 45 ± 2 |
| CC(SS)C(Cl)=C=N | 112 ± 2 |

| isomer | energy |
|---|---|
| CC(=O)/C=C\P(C)S | 0 |
| C/C(O)=C\C=P(C)=S | 25 ± 2 |
| CC(O)=C=CP(C)S | 100 ± 2 |

| isomer | energy |
|---|---|
| S=CC(Br)C/C=C/c1ccco1 | 0 |
| C=CC(S/C=C/Br)c1ccco1 | 39 ± 4 |
| C=C/C=C1\OC=C[C@H]1[C@@H](Br)C=S | 72 ± 4 |
| C=C[C@H]1S[C@@H]2[C@@H](Br)[C@@H]3C=C[C@]12O3 | 158 ± 4 |

| isomer | energy |
|---|---|
| COC/C=C/SC1CCNC1=O | 0 |
| COCC(C=S)C/C=C/C(N)=O | 36 ± 4 |
| C=CC(S/C=C/COC)C(N)=O | 58 ± 4 |

| isomer | energy |
|---|---|
| N#CC1=C(Cl)CC=C1 | 0 |
| N#CC1C=CC=C1Cl | 22 ± 2 |
| N#CC1=C[C@H]2C[C@@]12Cl | 202 ± 2 |
| ClC12C=CC1=C=NC2 | 459 ± 9 |